Easiest reactions found, calculated (electronic energies, gas phase; products apart; closed-shell steps only)

reaction, barrier, reaction energy (kJ/mol)
O=CCC(=O)c1cccs1 >> C=C(O)c1cccs1.[C-]#[O+]  181 ± 3  48 ± 3
O=CCC(=O)c1cccs1 >> O=C/C=C(\O)c1cccs1  240 ± 3  -15 ± 3
O=CCC(=O)c1cccs1 >> O=C1C=COC12CC=CS2  300 ± 3  58 ± 3
O=CCC(=O)c1cccs1 >> O=C(/C=C\O)c1cccs1  302 ± 3  -22 ± 3
O=CCC(=O)c1cccs1 >> O=C=CC=O.c1ccsc1  309 ± 3  105 ± 3
O=CCC(=O)c1cccs1 >> C=C=O.O=Cc1cccs1  309 ± 3  107 ± 3
O=CCC(=O)c1cccs1 >> O=C1CC(O)c2ccsc21  334 ± 3  -27 ± 3
O=CCC(=O)c1cccs1 >> O=C1C=CO[C@H]2C=CS[C@@H]12  395 ± 3  63 ± 3
C=C(CN)C(=C=O)CO >> NCC1=C(CO)C(=O)C1  121 ± 3  -1 ± 3
C=C(CN)C(=C=O)CO >> C=O.CC(=C=C=O)CN  187 ± 3  132 ± 3
C=C(CN)C(=C=O)CO >> C=C(C=C=O)CN.C=O  274 ± 3  79 ± 3
C=C(CN)C(=C=O)CO >> C=C(CN)C1COC1=O  282 ± 3  -55 ± 3
O=CCC(=O)OC(F)(F)F >> O=C(F)F.O=CCC(=O)F  189 ± 3  32 ± 3
O=CCC(=O)OC(F)(F)F >> C=C=O.O=COC(F)(F)F  222 ± 3  103 ± 3
O=CCC(=O)OC(F)(F)F >> O=C=CC=O.OC(F)(F)F  224 ± 3  85 ± 3
O=CCC(=O)OC(F)(F)F >> O=C(/C=C/O)OC(F)(F)F  252 ± 3  4 ± 3
O=CCC(=O)OC(F)(F)F >> C=COC(=O)OC(F)(F)F  272 ± 3  24 ± 3
O=CCC(=O)OC(F)(F)F >> O=C/C=C(\O)OC(F)(F)F  281 ± 3  21 ± 3
C[C@H]1N[C@@]1(C)CO >> C/C=[NH+]\[C-](C)CO  280 ± 9  118 ± 2
C[C@H]1N[C@@]1(C)CO >> C/C(=C\O)C(C)N  293 ± 2  -41 ± 2
C[C@H]1N[C@@]1(C)CO >> C=CC(C)(N)CO  304 ± 2  -31 ± 2
C[C@H]1N[C@@]1(C)CO >> C=O.C[C@H]1N[C@@H]1C  350 ± 2  96 ± 2
C[C@H]1N[C@@]1(C)CO >> C.CC1(CO)C=N1  450 ± 2  126 ± 2